Easiest reactions found, calculated (gas phase, electronic energies; products apart)

Start: CO/C(=N/N)SCCl
1. CO/C([S-])=N/[NH2+]CCl; activation energy 50 ± 1 kcal/mol, ΔE = 4 ± 1 kcal/mol
2. CN(N)C(=O)SCCl; activation energy 52 ± 1 kcal/mol, ΔE = -21 ± 1 kcal/mol
3. C=S.CO/C(Cl)=N/N; activation energy 64 ± 1 kcal/mol, ΔE = 25 ± 1 kcal/mol
4. CO/C=N/N.S=CCl; activation energy 79 ± 2 kcal/mol, ΔE = 24 ± 1 kcal/mol

* * *

Start: N[C@](O)(CC(F)(F)F)[C@@H]1CO1
1. N.O=C(CC(F)(F)F)C1CO1; activation energy 43 ± 1 kcal/mol, ΔE = 12 ± 1 kcal/mol
2. N=C(CC(F)(F)F)C1CO1.O; activation energy 61 ± 1 kcal/mol, ΔE = 13 ± 1 kcal/mol
3. CC(=O)C(N)(O)CC(F)(F)F; activation energy 62 ± 2 kcal/mol, ΔE = -27 ± 1 kcal/mol
4. N/C(=C/C(F)(F)F)C1CO1.O; activation energy 63 ± 1 kcal/mol, ΔE = 15 ± 1 kcal/mol
5. CC(F)(F)F.NC(=O)C1CO1; activation energy 65 ± 1 kcal/mol, ΔE = -5 ± 1 kcal/mol
6. NC(O)(CC=O)CC(F)(F)F; activation energy 66 ± 2 kcal/mol, ΔE = -22 ± 1 kcal/mol
7. F.N[C@](O)(C=C(F)F)[C@@H]1CO1; activation energy 80 ± 1 kcal/mol, ΔE = 33 ± 1 kcal/mol

* * *

Start: CCC/C(N)=C1\CC1S
1. CCC/C(N)=C/CC=S; activation energy 38 ± 1 kcal/mol, ΔE = -20 ± 1 kcal/mol

* * *

Start: N[C@](O)(C[C@H]1CO1)Oc1ccccc1
1. N=C(O)CC1CO1.Oc1ccccc1; activation energy 40 ± 1 kcal/mol, ΔE = 8 ± 1 kcal/mol
2. N=C(O)CC1CO1.O=C1C=CC=CC1; activation energy 42 ± 1 kcal/mol, ΔE = 27 ± 1 kcal/mol